Lowest calculated barriers found (gas phase, no zero-point energy; reactants and products apart; closed-shell steps only)

product, barrier, reaction energy (kcal/mol)

N=CC(F)=C=O.OCSN(S)S
N=CC(F)(SCO)C(=O)N(S)S	34 ± 2	-48 ± 1

* * *

O=C/C=C/CO.c1cc[nH]c1
OC[C@@H]1C=CO[C@H]2NC=C[C@H]21	31 ± 1	-7 ± 1  ([4+2] cycloaddition)
O=C[C@@H](CCO)[C@@H]1C=CN=C1	48 ± 1	-4 ± 1  (addition)
O=CC[C@@H](CO)[C@H]1C=CN=C1	49 ± 1	-4 ± 1  (addition)
O=C[C@@H](CCO)[C@H]1C=CN=C1	49 ± 1	-3 ± 1  (addition)
O=C(/C=C/CO)C1C=CCN1	55 ± 1	2 ± 1  (addition)
O=C=C[C@@H](CO)[C@@H]1C=CNC1	57 ± 1	1 ± 1  (addition)
O=C[C@@H](CCO)[C@@H]1C=CC=N1	60 ± 1	-9 ± 1  (addition)

* * *

COCN
C=N.CO	60 ± 1	20 ± 1  (loss of methanol)
C=O.CN	71 ± 1	15 ± 1  (loss of formaldehyde)
C=N.C=O.[H][H]	76 ± 1	49 ± 1
CO[C]N.[H][H]	82 ± 1	48 ± 1  (loss of hydrogen)
C.NC=O	90 ± 2	-16 ± 1  (loss of methane)
C=O.[CH]N.[H][H]	100 ± 1	84 ± 1
COC=N.[H][H]	107 ± 1	21 ± 1  (loss of hydrogen)

* * *

C=C/C=C/OC.N#CCCN
C/C=C\C(NCCC#N)OC	41 ± 1	-15 ± 1  (addition)
CO/C=C/C(C)N=C=CCN	46 ± 1	11 ± 1  (addition)
COC/C=C/CNCCC#N	67 ± 1	-8 ± 1  (addition)

* * *

CBC.O=C/C=C/B(O)O
CB(C)C(C=O)CB(O)O	2 ± 1	-36 ± 1  (addition)
C[BH-]1[O+]=CC(C)C1B(O)O	20 ± 1	-32 ± 1
CB(C)C(/C=C\O)B(O)O	32 ± 1	-26 ± 1  (addition)
C[BH-]1C[O+]1/C=C\CB(O)O	44 ± 1	6 ± 1

* * *

C#CC/C=C\C=O.O=[O+][O-]
C#CC[C@@H]1OOO[C@@H]1C=O	3 ± 1	-54 ± 1  ([3+2] cycloaddition)
O=C/C=C\CC1=COOO1	7 ± 1	-64 ± 1  ([3+2] cycloaddition)
C#CC/C=C\C(=O)OOO	16 ± 2	-65 ± 1  (addition)
C#CC/C=C\C1OOOO1	19 ± 1	10 ± 1  ([3+2] cycloaddition)